Computed reactions and their energies (electronic energies, gas phase; reactants and products apart; closed-shell steps only; machine-learned potential, ±0.6 kcal/mol)

CON(C)[C:1](C)([NH2:2])[OH:3]>>CON(C)[C:1](C)=[O:3].[NH3:2]
broken C1-N2, O3-H4; formed N2-H4
ΔE -0.2 kcal/mol

CON(C)[C:1](C)([NH2:2])[OH:3]>>CON(C)[C:1](C)=[NH:2].[OH2:3]
broken C1-O3, N2-H4; formed O3-H4
ΔE 9.7 kcal/mol

CC(N)(O)[N:2]([O:1]C)[CH3:3]>>CC(N)(O)[N:2]=[CH2:3].C[OH:1]
broken O1-N2, C3-H4; formed O1-H4
ΔE -16.0 kcal/mol

CON(C)C(O)([CH3:1])[NH2:2]>>CON(C)C(O)([CH2-:1])[NH3+:2]
broken C1-H3; formed N2-H3
ΔE 71.9 kcal/mol

CC(=[NH:1])[C:2]1=[CH:3][C:4]1=O>>CC([NH2:1])=[C:2]=[C:3]=[C:4]=O
broken C2-C4, C3-H5; formed N1-H5
ΔE 1.6 kcal/mol

CC/[C:1](=C\[OH:2])C(O)=[C:3]=[C:4]=NC>>CC[C:1]1(C=[O:2])C(O)=[C:3]1/[CH:4]=N/C
broken O2-H5; formed C1-C3, C4-H5
ΔE 9.6 kcal/mol

CC/C(=C\O)[C:1](O)=C=C=N[CH3:2]>>CC/C(=C\O)[CH:1](O)C#CN=[CH2:2]
broken C2-H3; formed C1-H3
ΔE 14.1 kcal/mol

CN=C=C=C(O)/[C:2](C[CH3:1])=[CH:3]/O>>CN=C=C=C(O)[C:2]1([CH2:3]O)C[CH2:1]1
broken C1-H4; formed C1-C2, C3-H4
ΔE 12.9 kcal/mol

C=C[C:4](C)=[CH2:3].O=C(O)CCC(=[O:1])[OH:2]>>C=C[CH:4](C)[CH2:3][O:1]C(CCC(=O)O)=[O:2]
broken O2-H5; formed O1-C3, H5-C4
ΔE -12.3 kcal/mol

CC(C=[CH2:3])=[CH2:2].O=C(O)C[CH2:1]C(=O)O>>C/C(=C/[CH3:3])[CH2:2][CH:1](CC(=O)O)C(=O)O
broken C1-H4; formed C1-C2, H4-C3
ΔE -22.0 kcal/mol